Computed reactions and their energies (gas phase, no zero-point energy; relative to separate molecules; machine-learned potential, ±1.1 kcal/mol)

From C=C/C=C/OC.CC(=O)OC(=O)CCF
  CO[C@@H]1C=CCO[C@@]1(C)OC(=O)CCF   ΔE -10.9 kcal/mol